Isomers, calculated energies in kJ/mol (gas phase, no zero-point energy; best shapes found; from a machine-learned potential, ±3 kJ/mol)

| isomer | energy |
|---|---|
| C[C@]12CC[C@](F)(CO1)[C@@]2(F)Cl | 0 |
| C=C(CCC(C)=O)C(F)(F)Cl | 13 |
| CC1=CCC1(CO)C(F)(F)Cl | 92 |
| C=C1CCC1(CO)C(F)(F)Cl | 93 |
| C[C@@]12CC[C@]1(C(F)(F)Cl)CO2 | 108 |

---

| isomer | energy |
|---|---|
| CC(=S)n1oc(=O)cc1C | 0 |
| CC(=S)C1C(=O)ON=C1C | 11 |
| CC(=S)/N=C(\C)C1OC1=O | 42 |
| C=C(S)n1oc(=O)cc1C | 63 |